Lowest calculated barriers found (gas phase, no zero-point energy; products apart; closed-shell steps only; machine-learned potential, ±0.5 kcal/mol)

Start: C=C/N=C/ON=C

| product | reaction energy (kcal/mol) | barrier (kcal/mol) | kind |
|---|---|---|---|
| C#N.C=CNC=O | -44.9 | 27.6 | loss of hydrogen cyanide |

---

Start: C#CC(N)CSC

| product | reaction energy (kcal/mol) | barrier (kcal/mol) | kind |
|---|---|---|---|
| C#C/C=C/SC.N | +11.2 | 67.0 | loss of ammonia |
| C#C.CSCC=N | +20.0 | 74.1 | loss of acetylene |
| C=C1NC1CSC | +5.1 | 90.3 |  |
| C#CC=N.CSC | +19.4 | 103.8 |  |

---

Start: C[C@@H]1CC(=O)N(S)[C@@]1(C)N

| product | reaction energy (kcal/mol) | barrier (kcal/mol) | kind |
|---|---|---|---|
| C=C(N)C(C)CC(=O)NS | +18.2 | 54.4 |  |
| C/C(=N\S)C(C)CC(N)=O | +6.6 | 56.7 |  |
| C=C1C(C)CC(=O)N1S.N | +19.6 | 79.2 | loss of ammonia |
| CCCC(=O)N(S)C(C)=N | +19.5 | 104.3 |  |

---

Start: CC1(O[SiH3])CO1

| product | reaction energy (kcal/mol) | barrier (kcal/mol) | kind |
|---|---|---|---|
| CC(=O)CO[SiH3] | -17.4 | 23.6 |  |
| C=C(CO)O[SiH3] | -5.0 | 57.0 |  |
| CC(=O)OC[SiH3] | -4.0 | 58.0 |  |
| C=C1CO1.O[SiH3] | +30.9 | 72.6 |  |